O=C(F)CC1CC1 with 6 partners: lowest computed barriers found (gas phase, electronic energies; reactants and products apart; closed-shell steps only; ±3 kJ/mol)

barrier and reaction energy in kJ/mol
ethanol → CCOC(=O)CC1CC1.F   109   -39
hydrogen chloride → F.O=C(Cl)CC1CC1   110   +12
methanol → COC(O)(F)CC1CC1   146   -34
methyl vinyl ether → COC(C)O/C(F)=C/C1CC1   156   +17
hydrogen sulfide → OC(F)(S)CC1CC1   179   0
boron trifluoride → F[B-](F)(F)[OH+]C1(F)CC12CC2   424   +130